Substituent effects on [R]c1ccccn1 with 1,3-butadiene ([4+2] cycloaddition), computed (gas phase, electronic energies; relative to separate molecules; lowest routes found; ±0.9 kcal/mol)

R = ethyl: C=CC=C.CCc1ccccn1 → CC[C@]12CC=CC[C@H]1C=CC=N2

barrier, reaction energy (kcal/mol)
ethyl: 36, -8
allyl: 36, -9
acetoxy: 36, -11
fluoromethyl: 37, -10
hydroxy: 42, -6